Computed reactant, transition state and product (gas phase, no zero-point energy; ±0.4 kcal/mol)

CP(=O)(O)O → CP(=O)([O-])[OH2+] ([1,3] hydrogen shift)

Reactant (Å):
C -0.78 -0.50 0.90
P 0.18 0.04 -0.49
O -0.20 -0.43 -1.82
O 1.65 -0.36 -0.02
O 0.15 1.63 -0.37
H -0.39 -0.06 1.82
H -1.81 -0.18 0.76
H -0.74 -1.59 0.97
H 2.26 -0.40 -0.76
H -0.14 2.02 -1.21

Transition state (Å), 44.6 kcal/mol above it:
C -0.81 -0.55 0.92
P 0.15 -0.32 -0.56
O -0.57 -0.52 -1.81
O 1.62 -0.63 -0.33
O 0.67 1.41 -0.41
H -0.29 -0.14 1.78
H -1.78 -0.07 0.80
H -0.96 -1.62 1.05
H 1.61 0.74 -0.38
H 0.55 1.87 -1.25

Product (Å), at 32.2 kcal/mol:
C -0.79 -0.60 0.91
P 0.23 -0.57 -0.55
O -0.52 -0.48 -1.79
O 1.60 -1.03 -0.32
O 0.67 1.47 -0.40
H -0.21 -0.31 1.78
H -1.65 0.05 0.78
H -1.14 -1.62 1.04
H 1.63 1.46 -0.42
H 0.37 1.80 -1.26

Changing bonds at start, saddle and product (Å; atoms numbered as listed): O4–H9 0.96, 1.36, 2.49; O5–H9 2.95, 1.16, 0.97